Calculated relative energies of isomers, kcal/mol (gas phase, no zero-point energy; best shapes found; machine-learned potential, ±0.6 kcal/mol)

isomer,energy
ClC[C@@H]1C=C[C@@H](Cl)C1,0
CC(Cl)/C=C/C=C/Cl,14
C=C(Cl)/C=C\CCCl,19
Cl/C=C/C/C=C/CCl,20
ClC/C=C/[C@H]1C[C@@H]1Cl,27

isomer,energy
CC1(C)CCC1Br,0
CC(C)(C)/C=C/Br,0
CC1(C)CC(Br)C1,1
CC1(C)CC1CBr,4

isomer,energy
O=C(CBr)C(=O)NC#CBr,0
O=C(N=C=CBr)C1(Br)CO1,20
O=C(NC#CBr)C1(Br)CO1,26
O/C(=N/C#CBr)C1(Br)CO1,35
Brc1[c-][nH+]c(C2(Br)CO2)o1,42

isomer,energy
C=CC1=C[SiH2]1,0
C=C=C=C[SiH3],8
CC#CC=[SiH2],14
C=C=C1C[SiH2]1,14
C=C=CC=[SiH2],17